Calculated reaction energies (electronic energies, gas phase; from a machine-learned potential, ±0.02 eV)

# FC#C[C@@H]1O[C@@H]1P

| product | reaction energy (eV) |
|---|---|
| FC=C=COC=P | -0.87 |
| OC(C#CF)C=P | -0.50 |